Lowest calculated barriers found (gas phase, no zero-point energy; products apart; closed-shell steps only; machine-learned potential, ±0.6 kcal/mol)

C=C/C(CCN)=C(/C)N

| product | barrier (kcal/mol) | reaction energy (kcal/mol) |
|---|---|---|
| C/C=C(/CCN)C(C)=N | 29.0 | -3.0 |
| CC(N)C1=CCNCC1 | 76.8 | -7.6 |

---

C[C@@H]1ON(C)C[C@]1(O)OCP

| product | barrier (kcal/mol) | reaction energy (kcal/mol) |
|---|---|---|
| CC1ON(C)CC1=O.OCP | 44.3 | +8.0 |
| C=P.CC1ON(C)CC1(O)O | 54.3 | +11.6 |
| C=NC[C@](O)(OCP)[C@H](C)O | 59.5 | -27.1 |
| CC1=C(OCP)CN(C)O1.O | 72.0 | +17.6 |

---

C=C(CC)C(N)(CC)C(C)=O

| product | barrier (kcal/mol) | reaction energy (kcal/mol) |
|---|---|---|
| C=C.CC/C(C)=C(\N)C(C)=O | 60.2 | +20.8 |
| C=C.C=C(CC)/C(N)=C(/C)O | 64.0 | +37.7 |
| C=C(CC)[C@@]1(CC)N[C@]1(C)O | 68.4 | +19.0 |
| C=C(CC)C([NH3+])([CH-]C)C(C)=O | 69.7 | +63.8 |
| C=C1CC[C@@](C)(O)[C@]1(N)CC | 75.5 | -5.1 |

---

C=N[C@@H]1C[C@@H](C)N(CC)C1

| product | barrier (kcal/mol) | reaction energy (kcal/mol) |
|---|---|---|
| C=N[C-]1CC(C)[NH+](CC)C1 | 68.4 | +57.2 |

---

C/C=N\C(C)(C)F

| product | barrier (kcal/mol) | reaction energy (kcal/mol) |
|---|---|---|
| C=CN=C(C)C.F | 49.4 | +15.2 |

---

COP1CCC=C1CO

| product | barrier (kcal/mol) | reaction energy (kcal/mol) |
|---|---|---|
| C=O.OCC1=PCCC1 | 51.6 | +28.8 |
| CO.OCC1=PCC=C1 | 59.8 | +27.6 |
| CO.OCC1=CCC=P1 | 61.3 | +31.3 |
| C=C=CCCP(O)OC | 70.8 | +7.0 |
| COP1CCCC12CO2 | 76.5 | +15.5 |
| C=C1C=CCP1OC.O | 79.1 | +8.9 |
| C/C=C\C(CO)=P\OC | 81.8 | +19.8 |
| C=O.COP1C=CCC1 | 90.3 | +21.4 |
| OC[C@@H]1[C@@H]2CCP1OC2 | 94.0 | -15.2 |